Calculated relative energies of isomers, kcal/mol (gas phase, no zero-point energy; best shapes found; machine-learned potential)

[O-]/C(=C\c1ccc(C(F)(F)F)cc1)CO < O=C(C[O-])Cc1ccc(C(F)(F)F)cc1 < O=[C-]COCc1ccc(C(F)(F)F)cc1
0.0, 24.4 ± 1.1, 69.5 ± 1.1

---

C/C=C/C(N)F < CC(F)CC=N < CC(F)/C=C/N < CC(F)/[C-]=C/[NH3+]
0.0, 0.8 ± 0.4, 2.0 ± 0.4, 69.5 ± 0.4

---

C[C@]1(O)CC[C@@](Cl)(N=C=O)O1 < CC(=O)CCC(O)(Cl)N=C=O < C=C(O)CCC(O)(Cl)N=C=O < C=CC(C)(O)O/C(Cl)=N\C=O
0.0, 2.1 ± 0.8, 18.1 ± 0.8, 35.7 ± 0.8

---

CCC(C)C(=O)Br < CCC(=O)C(C)Br < CCC(=O)CCBr < C/C=C(\O)C(C)Br < CC/C(O)=C(/C)Br
0.0, 5.4 ± 0.5, 5.6 ± 0.5, 14.2 ± 0.5, 17.6 ± 0.5

---

[O-]/C(=C\Cl)C(O)CCl < O=CC([O-])(CCl)CCl < O=C(CCl)C([O-])CCl < O=C(CCl)C(O)[CH-]Cl
0.0, 8.4 ± 0.6, 10.4 ± 0.6, 32.7 ± 0.6

---

O=CCOCC(=O)F < O=C(F)OC1COC1 < O[C@]1(F)O[C@H]2CO[C@H]21 < O=C(F)O[C-]1C[OH+]C1
0.0, 3.5 ± 0.6, 25.6 ± 0.6, 88.0 ± 0.6

---

NCC1CCCSC1=S < NCC1=C(S)SCCC1 < C=CCC(CN)C(=S)S < NCC(=C=S)CCCS < NCC(C=S)CCC=S
0.0, 4.1 ± 0.6, 18.8 ± 0.6, 27.2 ± 0.6, 27.4 ± 0.6

---

CSC(C)(N=N)C(C)=O < CS/C(C)=N/NCC=O < CSC(C)(CC=O)N=N < CS[C@](C)(N=N)[C@H]1CO1
0.0, 0.2 ± 0.6, 5.9 ± 0.6, 27.3 ± 0.6

---

CC1=CC(=[NH2+])CCO1 < CC(=O)C1CCC1=[NH2+] < C[C@]12CCC(=[NH2+])[C@H]1O2 < CCC(C#[NH+])C(C)=O < C[C@H]1O[C@]2(N)C[CH+][C@H]12
0.0, 21.9 ± 0.6, 26.1 ± 0.6, 38.1 ± 0.6, 91.2 ± 0.6